Isomers, calculated energies in kcal/mol (electronic energies, gas phase; best shapes found)

COC(CC(N)=O)(OC)C(C)=O < COC(CC(=N)O)(OC)C(C)=O < C=C(O)C(CC(N)=O)(OC)OC < COC1(OC)C=C(N)OC1(C)O < COC(/C=C(\[NH3+])[O-])(OC)C(C)=O < COC1(OC)CC(=O)NOC1C
0.0, 13.5 ± 0.8, 14.6 ± 0.8, 15.4 ± 0.9, 33.8 ± 0.8, 42.6 ± 0.8

---

CCC(C)C(=S)CCN < CC[C@H](C)[C@@H](S)CC=N < CCC(C)/C(S)=C\CN
0.0, 1.8 ± 0.6, 5.5 ± 0.6

---

NCC(=S)C1=CCC=C1 < C=CC1C=CNCC1=S < C#C[C@H]1C(=S)CN[C@H]1C < C#CC1(C(=S)CN)CC1 < C#CC(C=C)C(=S)CN
0.0, 8.5 ± 0.6, 26.0 ± 0.6, 40.1 ± 0.6, 43.0 ± 0.6

---

O[C@H]1NC[C@@]2(Cl)CN[C@]1(F)N2 < NCC(Cl)(CNC=O)/N=C/F < NC[C@]1(Cl)CN[C@H](O)C(F)=N1 < NCC(Cl)(CN)/N=C(/F)C=O
0.0, 0.9 ± 0.8, 5.3 ± 0.8, 19.9 ± 0.8

---

COC(CC(=O)O)OC < COC(C=C(O)O)OC < COC1(OC)CC1(O)O
0.0, 22.3 ± 0.4, 40.6 ± 0.4

---

CC(C)OC(=O)C1CCCN1 < C=NC(CC)C(=O)OC(C)C < CC(C)O/C(O)=C1/CCCN1
0.0, 14.4 ± 0.8, 26.5 ± 0.8